Loss of fluoromethane, calculated (gas phase, no zero-point energy; products apart; closed-shell steps only; from a machine-learned potential)

(barrier, reaction energy; kcal/mol)
C[O+](COc1ccccc1)[B-](F)(F)F>>CF.FB(F)OCOc1ccccc1  65.0 ± 1.0  17.3 ± 1.0
CCC(O)(F)OC>>CCC(=O)O.CF  75.0 ± 0.5  1.0 ± 0.5
COC(F)CCC(N)(N)F>>CF.NC(N)(F)CCC=O  83.3 ± 0.7  13.2 ± 0.7
CC[Si](C)(CF)NC>>CC/[Si](C)=N\C.CF  84.3 ± 0.6  46.2 ± 0.6
CC[Si](C)(CF)NC>>C=[Si](CC)NC.CF  87.8 ± 0.6  46.9 ± 0.6
CC1(C)CO[C@H]1[C@@H](O)CF>>CC1(C)COC1C=O.CF  109.5 ± 0.7  19.4 ± 0.7